Computed reactions, easiest found (gas phase, no zero-point energy; reactants and products apart; ±0.5 kcal/mol)

Reactant: COC(=O)CF.N
Product: COC(N)(O)CF
Barrier: 38.3 kcal/mol
Reaction energy: 0.4 kcal/mol

Reactant: COC(=O)CF.N
Product: CO.NC(=O)CF
Barrier: 39.8 kcal/mol
Reaction energy: -0.2 kcal/mol